Lowest calculated barriers found (gas phase, electronic energies; reactants and products apart; machine-learned potential, ±0.7 kcal/mol)

reactant: C1[C@H]2C[C@@H]1[SiH2]2.[SiH3]C(S)CS
product: [SiH3]C(CS)S[SiH2]C1CCC1
reaction energy: -53.1 kcal/mol
barrier: 29.3 kcal/mol

reactant: C1[C@H]2C[C@@H]1[SiH2]2.[SiH3]C(S)CS
product: [SiH3]C(S)CS[SiH2]C1CCC1
reaction energy: -52.7 kcal/mol
barrier: 32.9 kcal/mol

reactant: C1[C@H]2C[C@@H]1[SiH2]2.[SiH3]C(S)CS
product: [SiH3]C(S)(CS)[SiH2]C1CCC1
reaction energy: -39.2 kcal/mol
barrier: 57.7 kcal/mol

reactant: C1[C@H]2C[C@@H]1[SiH2]2.[SiH3]C(S)CS
product: [SiH3][C@H]1C[C@@H]([SiH2][C@@H](S)CS)C1
reaction energy: -37.5 kcal/mol
barrier: 62.6 kcal/mol

reactant: C1[C@H]2C[C@@H]1[SiH2]2.[SiH3]C(S)CS
product: [SiH3][C@@H](S)[C@H](S)[SiH2]C1CCC1
reaction energy: -35.2 kcal/mol
barrier: 63.1 kcal/mol


reactant: CO/C(=C\F)OC[SiH3]
product: C=[SiH2].COC(=O)CF
reaction energy: -2.1 kcal/mol
barrier: 45.0 kcal/mol

reactant: CO/C(=C\F)OC[SiH3]
product: CO/C(=C\F)O[SiH2]C
reaction energy: -48.1 kcal/mol
barrier: 59.1 kcal/mol

reactant: CO/C(=C\F)OC[SiH3]
product: COC(=O)C(F)C[SiH3]
reaction energy: -47.4 kcal/mol
barrier: 62.2 kcal/mol